Isomers by computed energy, kJ/mol (gas phase, electronic energies; best shapes found; ±3 kJ/mol)

C=CC(N)=C=C=NC#N < N#CN=C=C1CCC1=N < C=C(N)C=C=C=NC#N < N#C/N=C/C1=C(N)C=C1 < CC1C(=N)C1=C=NC#N < N#CN=C=C1[C@@H]2C[C@]12N
0, 9, 22, 28, 97, 160

CC(Cl)O/C(F)=C/C=S < C[C@@]1(Cl)O[C@]1(F)/C=C\S < C[C@@H](Cl)O[C@@]1(F)C=CS1 < CC(Cl)OC(F)=C=CS
0, 29, 34, 99

C#C/C=C(/Cl)CS < C#C/C=C(\Cl)CS < C#CCC(=S)CCl < C#CCC1(Cl)CS1 < C#CCC(=C)SCl
0, 2, 6, 10, 23

C[C@]1(O)CC=P[C@]1(C)Br < CC1(C)OC=PC1(C)Br < C=CPC(C)(Br)C(C)=O < C[C@]1(Br)P[C@H]2C[C@]1(C)O2 < C[C@]1(O)CC#[PH][C@]1(C)Br
0, 23, 49, 79, 278

C=C(O)NSC(N)CC < CCC(N)S/C(C)=N\O < C=C(NO)SC(N)CC
0, 79, 143

C=CC1(C)CSCC=C1Cl < C[C@H]1[C@]2(C)CSC=C[C@]12Cl < C=C[C@@H](Cl)[C@@](C)(C=C)C=S < [CH2-][S+]1CC=C(C)C(Cl)=CC1
0, 6, 89, 195